Calculated barriers (gas phase, electronic energies; from a machine-learned potential)

**C=C(C#CO)C(C)N**

| product | barrier (kJ/mol) |
|---|---|
| C=C(C=C=O)C(C)N | 86 ± 2 |
| C=C1[C-]=C(O)[NH2+]C1C | 113 ± 2 |
| C=C=C=CO.C=CN | 243 ± 2 |
| CC(=C=C=O)C(C)N | 251 ± 2 |
| C=C1/C(=C\O)CC1N | 267 ± 9 |

---

**C=C/C=C1\CPC[SiH]1C**

| product | barrier (kJ/mol) |
|---|---|
| C[Si@H]1CPC[C@]12C=CC2 | 210 ± 3 |
| C[Si@H]1CPC[C@@]12C=CC2 | 222 ± 3 |
| C/C=C/C1=CPC[SiH]1C | 283 ± 3 |

---

**O=C1CC=CC1(O)O**

| product | barrier (kJ/mol) |
|---|---|
| O=C1C=CCC1(O)O | 161 ± 1 |
| O.O=C1C=CCC1=O | 190 ± 1 |
| O.O=C1C=CC=C1O | 245 ± 1 |
| O=C1CC[C@H]2O[C@@]12O | 314 ± 1 |
| OC1=CC=CC1(O)O | 328 ± 1 |